Computed reactant, transition state and product (electronic energies, gas phase; machine-learned potential, ±1.4 kcal/mol)

CCOC(C)(Cl)/N=N\C=N → CCO/C(C)=N\N=C=N.Cl (loss of hydrogen chloride)

Reactant (Å):
C -1.22 1.67 2.64
C -0.20 0.84 1.90
O -0.55 0.88 0.52
C 0.07 -0.03 -0.31
C 1.58 -0.02 -0.22
Cl -0.56 -1.70 0.09
N -0.38 0.43 -1.65
N -0.37 -0.27 -2.67
C 0.08 -1.64 -2.73
N -0.44 -2.43 -3.58
H -1.23 2.68 2.24
H -2.21 1.24 2.53
H -0.97 1.71 3.70
H 0.81 1.24 2.04
H -0.21 -0.20 2.25
H 2.02 -0.67 -0.96
H 1.90 -0.35 0.76
H 1.92 1.00 -0.39
H 0.91 -1.97 -2.12
H -1.18 -1.93 -4.08

Transition state (Å), 42.4 kcal/mol above it:
C -1.19 1.24 2.31
C 0.11 0.95 1.62
O -0.19 0.81 0.21
C 0.75 0.41 -0.61
C 2.19 0.57 -0.31
Cl -0.16 -2.35 0.50
N 0.39 -0.28 -1.66
N -0.78 -0.36 -2.17
C -1.26 -1.66 -2.20
N -1.78 -2.35 -3.11
H -1.64 2.15 1.93
H -1.88 0.41 2.17
H -1.01 1.36 3.38
H 0.84 1.75 1.75
H 0.54 -0.00 1.95
H 2.76 0.35 -1.20
H 2.46 -0.15 0.47
H 2.40 1.57 0.04
H -1.12 -2.05 -1.10
H -1.64 -1.92 -4.03

Product (Å), at -17.3 kcal/mol:
C -0.95 1.04 2.38
C 0.31 0.76 1.62
O -0.08 0.40 0.29
C 0.87 0.17 -0.63
C 2.25 0.70 -0.45
Cl -1.64 -2.50 0.98
N 0.61 -0.48 -1.71
N -0.70 -1.00 -1.72
C -1.20 -1.30 -2.80
N -1.75 -1.77 -3.79
H -1.48 1.88 1.93
H -1.60 0.17 2.37
H -0.71 1.30 3.41
H 0.97 1.63 1.59
H 0.86 -0.08 2.06
H 2.83 0.44 -1.32
H 2.72 0.28 0.44
H 2.23 1.79 -0.33
H -1.34 -1.80 -0.07
H -2.38 -1.17 -4.31

Changing bonds at start, saddle and product (Å; atoms numbered as listed): C4–Cl6 1.83, 3.11, 4.00; C9–H19 1.08, 1.17, 2.78; Cl6–H19 2.67, 1.89, 1.30